Easiest reactions found, calculated (electronic energies, gas phase; products apart)

CCSC(F)C(C)C
- CCSC=C(C)C.F: ΔE = 0.45 ± 0.02 eV   activation energy 2.31 ± 0.02 eV  (loss of hydrogen fluoride)
- C=C.CC(C)C(F)S: ΔE = 1.12 ± 0.02 eV   activation energy 3.31 ± 0.02 eV  (loss of ethylene)
- CC(C)C=S.CCF: ΔE = 0.97 ± 0.02 eV   activation energy 3.48 ± 0.03 eV
- CCS[C@H](C)[C@H](C)F: ΔE = -0.03 ± 0.02 eV   activation energy 4.48 ± 0.09 eV